Addition: 14 computed examples (gas phase, electronic energies; relative to the pair in contact; machine-learned potential)

barrier in kcal/mol
N#C/C=C\C=O.[F-] | N#C/C=C\C([O-])F | 2.1 ± 0.5
O=C/C=C\c1cccs1.[F-] | [O-]/C=C/C(F)c1cccs1 | 3.4 ± 0.7
C=C[O-].COC(=O)/C=C\C=O | C=COC(/C=C/[O-])C(=O)OC | 7.0 ± 0.5
COC/C=C\C=O.[C-]#N | COCC(C#N)/C=C\[O-] | 7.1 ± 0.7
C=CCN.C=[NH2+] | N/C=C/CC[NH3+] | 7.3 ± 0.4
C=C[O-].CS/C=C\C=O | C=COC(/C=C\[O-])SC | 9.2 ± 0.6
C=C(C)/C=C/C=O.[F-] | C=C(C)/C=C/C([O-])F | 9.3 ± 0.6
C=C[O-].CC(=O)O/C=C\C=O | C=COC(/C=C\[O-])OC(C)=O | 11.5 ± 0.4
O=C/C=C/c1ccc(Cl)cc1.[F-] | [O-]C(F)/C=C/c1ccc(Cl)cc1 | 12.5 ± 0.8
O=C/C=C/c1cccs1.[F-] | [O-]/C=C/C=C1\SC=CC1F | 14.4 ± 0.7
C[O-].O=C/C=C/Oc1ccccc1 | COC1C=C[CH-]C(O/C=C/C=O)=C1 | 21.4 ± 0.5
C=[NH2+].CC(=O)C/C=C/C=O | C[NH2+]C(=O)/C=C/CC(C)=O | 36.3 ± 0.7
CC#[O+].O=C/C=C/Br | CC(=[OH+])C(Br)C=C=O | 41.7 ± 0.6
O=C/C=C\Br.O=[N+]=O | O=[N+](O)OC=C=CBr | 54.7 ± 0.6